Calculated barriers (gas phase, no zero-point energy; ±3 kJ/mol)

reaction, barrier (kJ/mol)
CON1C(C)=C[C@@H](C)[C@@H]1Br>>C=O.CC1=N[C@@H](Br)[C@H](C)C1,136
CON1C(C)=C[C@@H](C)[C@@H]1Br>>CO/N=C(C)/C=C(/C)CBr,324